[1,3] hydrogen shift: 6 computed examples (gas phase, no zero-point energy; closed-shell steps only; machine-learned potential)

(barrier, reaction energy; kcal/mol)
CC/C(O)=C\N → CCC(O)C=N: 67.8 ± 0.4, -4.7 ± 0.4
C#CC/C(O)=C/[N+](=O)[O-] → C#CCC(O)=C=[N+]([O-])O: 65.8 ± 0.6, 48.2 ± 0.6
O/C(=C/OC(F)(F)F)COC(F)(F)F → O=C(COC(F)(F)F)COC(F)(F)F: 59.7 ± 1.0, -8.4 ± 1.0
C=C(O)CC(F)(F)F → C/C(O)=C\C(F)(F)F: 79.2 ± 0.6, -0.4 ± 0.6
CSC/C(O)=C/CCl → CSCC(=O)CCCl: 59.8 ± 0.6, -11.1 ± 0.6
O=CC/C(O)=C/OC(F)(F)F → O/C=C/C(O)=C/OC(F)(F)F: 65.0 ± 0.8, 5.1 ± 0.8